Computed reactions, easiest found (electronic energies, gas phase; products apart; closed-shell steps only)

Reactant: CCON(C)CCOC
Product: C=NCCOC.CCO
Barrier: 251 ± 3 kJ/mol
Reaction energy: -65 ± 3 kJ/mol

Reactant: CCON(C)CCOC
Product: C=CO.CNCCOC
Barrier: 348 ± 9 kJ/mol
Reaction energy: -47 ± 3 kJ/mol